Calculated relative energies of isomers, kcal/mol (gas phase, no zero-point energy; best shapes found; machine-learned potential)

O=C1C[C@@H](F)[C@@H](Cl)O1  0.0
O=C(F)OC/C=C/Cl  10.1 ± 0.6
O=C(F)O/C=C\CCl  10.4 ± 0.6
C=CC(Cl)OC(=O)F  11.0 ± 0.6
O=C(F)O[C@@H]1C[C@H]1Cl  19.9 ± 0.6

C=NOCNC  0.0
CN1CNOC1  2.3 ± 0.4
C=NCONC  11.2 ± 0.4
C=[N+](C)CN[O-]  46.9 ± 2.1